Calculated reaction energies (gas phase, electronic energies; products apart; machine-learned potential, ±3 kJ/mol)

product, reaction energy (kJ/mol)

Start: C=N[C@H]1S[C@H]1C
C=NCC(C)=S	2
C=N/C(S)=C\C	-2

Start: CCSC1(F)CCC1=C=O
CCSC1=C(C(=O)F)CC1	-92
CC=S.O=CC1=C(F)CC1	90
C=C(F)SCC.C=C=C=O	157
C[C@H]1S[C@]2(F)CC[C@H]2C1=O	-32
CCS.O=C=C1CC=C1F	127
CCC(=C=O)CCC(F)=S	-47
CCSC1(F)CC=C1C=O	12